Computed reactions and their energies (electronic energies, gas phase; machine-learned potential, ±0.6 kcal/mol)

Reactant: CC(=O)/N=C(\O)C(C)C
Product: C/C(O)=N/C(=O)C(C)C
Reaction energy: -0.3 kcal/mol

Reactant: CC(=O)/N=C(\O)C(C)C
Product: C/C(O)=N/[C@@]1(O)C[C@H]1C
Reaction energy: 32.3 kcal/mol

Reactant: CC(=O)/N=C(\O)C(C)C
Product: CC(=O)NC(O)=C(C)C
Reaction energy: 8.1 kcal/mol